Calculated reactions, lowest barriers found (electronic energies, gas phase; reactants and products apart; machine-learned potential)

From C=C/C(=C(\N)OCC)C(N)S
* C/C=C(\C(=N)OCC)C(N)S, barrier 26 ± 1 kcal/mol   energy change -12 ± 1 kcal/mol
* C=C/C(=C(\N)OCC)C([NH3+])[S-], barrier 31 ± 1 kcal/mol   energy change +17 ± 1 kcal/mol
* C/C=C(/C(=N)OCC)C(N)S, barrier 61 ± 1 kcal/mol   energy change -9 ± 1 kcal/mol

From C=C(C(P)=S)/C(C)=C\C
* C/C=C(/C)C1(C)PC1=S, barrier 43 ± 1 kcal/mol   energy change +9 ± 1 kcal/mol

From OCC1N=C1F.S[C@@H]1[C@H]2B[C@@H]12
* OC[C@@H]1[C@H](F)N1B1[C@@H]2[C@@H](S)[C@H]12, barrier 13 ± 1 kcal/mol   energy change -57 ± 1 kcal/mol

From C#CCC(Br)CO
* Br.C#CCCC=O, barrier 55 ± 1 kcal/mol   energy change +11 ± 1 kcal/mol
* Br.C#CC/C=C/O, barrier 60 ± 1 kcal/mol   energy change +20 ± 1 kcal/mol
* Br.C#C/C=C/CO, barrier 60 ± 1 kcal/mol   energy change +21 ± 1 kcal/mol
* C=C1CC(Br)CO1, barrier 61 ± 1 kcal/mol   energy change -24 ± 1 kcal/mol
* C#CCC(=C)Br.O, barrier 76 ± 1 kcal/mol   energy change +15 ± 1 kcal/mol
* BrC1CC=COC1, barrier 81 ± 1 kcal/mol   energy change -27 ± 1 kcal/mol
* C#CCCBr.C=O, barrier 99 ± 1 kcal/mol   energy change +22 ± 1 kcal/mol

From C=CNCC#N.NC#C/C=C/O
* C[C@@H](NCC#N)[C@H](C#CN)C=O, barrier 21 ± 1 kcal/mol   energy change -27 ± 1 kcal/mol

From C[C@@]12ON[C@H](O)[C@@H]1O2
* C[C@@H]1ON[C@H](O)C1=O, barrier 31 ± 1 kcal/mol   energy change -16 ± 1 kcal/mol
* C=C1ON[C@H](O)[C@@H]1O, barrier 36 ± 1 kcal/mol   energy change -8 ± 1 kcal/mol
* C[C@]1(ON)O[C@H]1C=O, barrier 41 ± 1 kcal/mol   energy change +7 ± 1 kcal/mol
* C[C@@]12ON=C[C@@H]1O2.O, barrier 54 ± 1 kcal/mol   energy change +2 ± 1 kcal/mol

From C#C/C(=C\SN)C(=O)O
* C=C=C(/C=[S+]\[NH-])C(=O)O, barrier 38 ± 1 kcal/mol   energy change +17 ± 1 kcal/mol
* C=C=C=CSN.O=C=O, barrier 51 ± 1 kcal/mol   energy change +4 ± 1 kcal/mol
* C#C/C=C\SN.O=C=O, barrier 68 ± 1 kcal/mol   energy change -3 ± 1 kcal/mol
* NC=C=C(C=S)C(=O)O, barrier 68 ± 2 kcal/mol   energy change -5 ± 1 kcal/mol

From CN[C@@]1(C)[C@@H](C)N1C
* C[CH-]/[N+](C)=C(\C)NC, barrier 45 ± 1 kcal/mol   energy change +26 ± 1 kcal/mol
* C/N=C(/C)C(C)NC, barrier 53 ± 1 kcal/mol   energy change -11 ± 1 kcal/mol
* C=C(NC)C(C)NC, barrier 54 ± 1 kcal/mol   energy change -12 ± 1 kcal/mol
* C=CC(C)(NC)NC, barrier 67 ± 1 kcal/mol   energy change -6 ± 1 kcal/mol